Calculated reactions, lowest barriers found (gas phase, electronic energies; products apart; closed-shell steps only)

From CN[C@@H]1SCO[C@H]1Cl

| product | barrier (kcal/mol) | reaction energy (kcal/mol) |
|---|---|---|
| C/N=C/C(Cl)OCS | 44.5 ± 0.6 | 13.7 ± 0.6 |
| CNC1=COCS1.Cl | 46.3 ± 0.6 | 22.1 ± 0.6 |
| CN/C=C(\Cl)OCS | 54.3 ± 0.6 | 19.0 ± 0.6 |
| C[NH2+]C1SCO[C-]1Cl | 63.1 ± 0.6 | 58.6 ± 0.6 |
| CN/C(=C\Cl)SCO | 85.8 ± 0.6 | 8.7 ± 0.6 |

From CNOCOC(N)C(O)O

| product | barrier (kcal/mol) | reaction energy (kcal/mol) |
|---|---|---|
| CNOCOC(N)C=O.O | 42.9 ± 0.7 | 11.9 ± 0.7 |
| C=N.NC(OCO)C(O)O | 59.6 ± 0.7 | -19.1 ± 0.7 |
| CNOCO.NC=C(O)O | 63.6 ± 0.7 | 14.1 ± 0.7 |

From C=CS[C@@H](C(=C)CC)[C@@H](C)S

| product | barrier (kcal/mol) | reaction energy (kcal/mol) |
|---|---|---|
| CC/C(=C/C(C)S)CCC=S | 26.6 ± 0.8 | -2.8 ± 0.8 |
| C/C=C1\C[C@@H](C)S[C@@H]1[C@@H](C)S | 41.1 ± 0.8 | -24.0 ± 0.8 |
| C/C=C1\C[C@H](C)S[C@@H]1[C@@H](C)S | 46.7 ± 0.8 | -23.9 ± 0.8 |
| C=CS/C(=C\C)C(=C)CC.S | 67.6 ± 0.8 | 16.7 ± 0.8 |
| C=CSCC(=C)CC.CC=S | 79.8 ± 0.8 | 22.0 ± 0.8 |

From O=C1NCC12CNC2

| product | barrier (kcal/mol) | reaction energy (kcal/mol) |
|---|---|---|
| C1NCC2=C(NC2)O1 | 50.5 ± 0.6 | 18.3 ± 0.6 |
| C=C1CNC1.N=C=O | 53.5 ± 0.6 | 11.9 ± 0.6 |
| C=[NH+]C([O-])=C1CNC1 | 57.5 ± 0.6 | 39.9 ± 0.6 |
| C=C1CNC1=O.C=N | 60.9 ± 2.1 | 15.7 ± 0.6 |
| OC1=NCC12CNC2 | 65.0 ± 0.6 | 16.3 ± 0.6 |
| O=C=NCC1CNC1 | 96.0 ± 0.6 | -7.7 ± 0.6 |